[R]CC(=O)OC(=O)C[SiH3]: calculated barriers against R (gas phase, no zero-point energy; products apart; lowest routes found; ±0.7 kcal/mol)

R = carboxymethyl: O=C(O)CCC(=O)OC(=O)C[SiH3] → O=C(O)CCC(=O)O.O=C=C[SiH3]

| R | barrier relative to R = H (kcal/mol) | reaction energy (kcal/mol) |
|---|---|---|
| oxiranyl | 2.8 | 17.5 |
| H | 0.0 | 16.2 |
| isopropyl | 2.1 | 17.7 |
| carboxymethyl | 1.5 | 17.7 |
| cyano | -1.6 | 17.3 |
| methylthio | 2.1 | 18.7 |
| fluoromethyl | 1.1 | 16.4 |
(R = H: 34.1 kcal/mol)